Partners for O=CC1CS1: lowest computed barriers found (electronic energies, gas phase; relative to separate molecules; closed-shell steps only; from a machine-learned potential, ±0.6 kcal/mol)

vinyl alcohol: O=CC[C@@H](O)[C@H]1CS1, barrier 15 kcal/mol, ΔE -23 kcal/mol
dimethylamine: CN(C)[C@@H](O)[C@H]1CS1, barrier 24 kcal/mol, ΔE -17 kcal/mol
furan: C1=C[C@@H]2O[C@H]1O[C@@H]2[C@@H]1CS1, barrier 26 kcal/mol, ΔE 5 kcal/mol
methylamine: CN[C@@H](O)[C@H]1CS1, barrier 27 kcal/mol, ΔE -12 kcal/mol
hydroxylamine: NO[C@@H](O)[C@@H]1CS1, barrier 35 kcal/mol, ΔE -14 kcal/mol
N,N-dimethylvinylamine: CC(O/C=C1\CS1)N(C)C, barrier 36 kcal/mol, ΔE 3 kcal/mol
boron trifluoride: O=CC(CF)SB(F)F, barrier 47 kcal/mol, ΔE 13 kcal/mol
hydrogen cyanide: N=CO/C=C1\CS1, barrier 48 kcal/mol, ΔE 9 kcal/mol
trimethylamine: CO[C@@H]([C@@H]1CS1)N(C)C, barrier 57 kcal/mol, ΔE -7 kcal/mol